Partners for C/N=C/C(=O)O: lowest computed barriers found (gas phase, no zero-point energy; reactants and products apart; closed-shell steps only; from a machine-learned potential, ±0.7 kcal/mol)

| partner | products | barrier (kcal/mol) | reaction energy (kcal/mol) |
|---|---|---|---|
| performic acid | C/N=C/C(=O)OC(O)OO | 22.9 | 5.4 |
| 2-methoxybutadiene | COC1=CCC(C(=O)O)N(C)C1 | 23.4 | -29.9 |
| imidazole | CN1[C@@H]2N=C[C@@H](N2)[C@H]1C(=O)O | 26.7 | 5.1 |
| dimethylamine | C/N=C/C(=O)N(C)C.O | 34.9 | -4.3 |
| hydrogen fluoride | C/N=C/C(O)(O)F | 36.5 | 0.1 |
| hydrazine | C/N=C/C(O)(O)NN | 40.5 | -4.4 |